Easiest reactions found, calculated (electronic energies, gas phase; products apart, ions in contact; ±3 kJ/mol)

**O=C(O)C1CC12C=C[C+](F)C=C2**
1. O=C(O)[C@H]1CC2=C[CH+]C(F)=C[C@@H]21; barrier 82 kJ/mol   ΔE 80 kJ/mol  ([1,2] shift of a group)
2. O=C(O)C[CH+]c1ccc(F)cc1; barrier 160 kJ/mol   ΔE -34 kJ/mol
3. [O+]#CC(O)Cc1ccc(F)cc1; barrier 177 kJ/mol   ΔE 58 kJ/mol
4. OC(O)=C1CC12C=C[C+](F)C=C2; barrier 280 kJ/mol   ΔE 129 kJ/mol  ([1,3] hydrogen shift)
5. O.O=C=C1CC12C=C[C+](F)C=C2; barrier 325 kJ/mol   ΔE 186 kJ/mol  (loss of water)
6. O=C(O)C1C[C+]2C=CC1(F)C=C2; barrier 327 kJ/mol   ΔE 248 kJ/mol

**C=C[C@H]1OC[C@H](N)CO[C@H]1O**
1. C/C=C\[C@H](O)OC[C@@H](N)C=O; barrier 189 kJ/mol   ΔE -18 kJ/mol
2. C=C[C@H](C=O)OC[C@H](N)CO; barrier 227 kJ/mol   ΔE 25 kJ/mol
3. C=C[C@H]1OCC=CO[C@H]1O.N; barrier 310 kJ/mol   ΔE 45 kJ/mol  (loss of ammonia)
4. C=C[C@H]1OC=CCO[C@H]1O.N; barrier 318 kJ/mol   ΔE 49 kJ/mol  (loss of ammonia)
5. C=C/C=C(/O)OCC(N)CO; barrier 340 kJ/mol   ΔE 5 kJ/mol
6. C=C[C@@H](O)[C@H](O)OCC(=C)N; barrier 346 kJ/mol   ΔE -3 kJ/mol
7. C=C[C@@H](OC[C@@H](C)N)C(=O)O; barrier 396 kJ/mol   ΔE -92 kJ/mol